Isomers, calculated energies in kJ/mol (gas phase, electronic energies; best shapes found; ±3 kJ/mol)

| isomer | energy |
|---|---|
| CC(CCNC=O)S(C)(=O)=O | 0 |
| CS(=O)(=O)C(CC=O)CCN | 74 |
| C=S1(=O)OC(O)CC1CCN | 238 |
| CS(=O)(O)=C(CC=O)CCN | 245 |
| CS1(=O)=C(CCN)CC(O)O1 | 265 |
| CS1(=O)(O)NCCC1CC=O | 307 |

| isomer | energy |
|---|---|
| CCNC(SC)C(N)=S | 0 |
| CCN/C(SC)=C(\N)S | 61 |
| CCN/C(SC)=C(\[NH3+])[S-] | 126 |

| isomer | energy |
|---|---|
| C=CC(N)C1=C(C)C1 | 0 |
| CC1=C[C@@]12[C@@H](C)[C@@H]2N | 57 |
| C[C@@]12C[C@H]3[C@@H](N)C31C2 | 72 |
| C[C@@]12C[C@H]3[C@@H](N)[C@]31C2 | 74 |
| C=CC([NH3+])C1=C([CH2-])C1 | 216 |

| isomer | energy |
|---|---|
| N=C1OCCC1N | 0 |
| NC1=C(N)OCC1 | 45 |
| N=C[C@@]1(N)C[C@@H]1O | 108 |
| N=C=C(N)CCO | 137 |